Easiest reactions found, calculated (gas phase, electronic energies; reactants and products apart; closed-shell steps only)

From C#CCCC(=N)[O-]
- [CH-]=C1CCC(=O)N1: activation energy 19.0 ± 0.5 kcal/mol; ΔE = +5.3 ± 0.5 kcal/mol  (ring closure (ring of 5))
- O=C1CC[C-]=CN1: activation energy 22.5 ± 0.5 kcal/mol; ΔE = +6.7 ± 0.5 kcal/mol  (ring closure (ring of 6))
- [CH-]=C=CCC(N)=O: activation energy 23.4 ± 0.5 kcal/mol; ΔE = +12.4 ± 0.5 kcal/mol  ([1,4] hydrogen shift)
- [C-]#CCCC(N)=O: activation energy 30.2 ± 0.5 kcal/mol; ΔE = +8.6 ± 0.5 kcal/mol  ([1,6] hydrogen shift)
- C#CC/C=C(/[NH-])O: activation energy 56.8 ± 0.5 kcal/mol; ΔE = +29.5 ± 0.5 kcal/mol  ([1,3] hydrogen shift)
- C#CC/C=C(/N)[O-]: activation energy 57.0 ± 0.5 kcal/mol; ΔE = +14.6 ± 0.5 kcal/mol  ([1,3] hydrogen shift)


From N#CC#CCCCSNP
- C=C=CC#N.C=CSNP: activation energy 58.8 ± 0.7 kcal/mol; ΔE = +25.2 ± 0.7 kcal/mol
- C=CCC#CC#N.PNS: activation energy 59.7 ± 0.8 kcal/mol; ΔE = +26.8 ± 0.7 kcal/mol


From C[C@@H]1N=CC[C@]1(O)C#N
- CC1N=CCC1=O.[C-]#[NH+]: activation energy 62.2 ± 0.7 kcal/mol; ΔE = +29.1 ± 0.7 kcal/mol
- CC/N=C\CC(=O)C#N: activation energy 88.5 ± 0.6 kcal/mol; ΔE = +17.4 ± 0.6 kcal/mol
- C/C=N\C(C)C(=O)C#N: activation energy 92.0 ± 0.6 kcal/mol; ΔE = +13.6 ± 0.7 kcal/mol


From FC1=C(NS)C1.O=[N+]=C=C[O-]
- O=C/C(=N/O)SNC1=C(F)C1: activation energy 14.9 ± 0.8 kcal/mol; ΔE = -37.0 ± 0.8 kcal/mol  (addition)


From CC(=O)C(=S)C1=CCO[C]1
- C=CC(=C=O)C(=S)C(C)=O: activation energy 14.9 ± 0.7 kcal/mol; ΔE = -49.3 ± 0.7 kcal/mol  (ring opening)


From OCC1C=NC1
- C=N/C=C/CO: activation energy 34.0 ± 0.4 kcal/mol; ΔE = -6.0 ± 0.4 kcal/mol  (ring opening)
- C#N.C=CCO: activation energy 50.6 ± 2.0 kcal/mol; ΔE = -0.7 ± 0.4 kcal/mol  (retro-[2+2] cycloaddition)
- OC1CC=NC1: activation energy 91.4 ± 0.4 kcal/mol; ΔE = -27.1 ± 0.4 kcal/mol
- C1=NCC1.C=O: activation energy 94.6 ± 0.4 kcal/mol; ΔE = +19.2 ± 0.4 kcal/mol  (loss of formaldehyde)


From C[C@@H]1ON2C[C@H]12
- C1=NC1.CC=O: activation energy 33.8 ± 2.0 kcal/mol; ΔE = -15.4 ± 0.4 kcal/mol  (retro-[2+2] cycloaddition)
- C=CC1CN1O: activation energy 69.0 ± 0.4 kcal/mol; ΔE = -5.5 ± 0.4 kcal/mol


From C=C=CC#COC(O)CC
- C=C=CC=C=O.CCC=O: activation energy 21.2 ± 0.4 kcal/mol; ΔE = -15.9 ± 0.4 kcal/mol
- C/C=C\O.C=C=CC=C=O: activation energy 33.1 ± 0.4 kcal/mol; ΔE = -7.3 ± 0.4 kcal/mol
- C=C=CC#CO.CCC=O: activation energy 41.6 ± 0.4 kcal/mol; ΔE = +14.2 ± 0.4 kcal/mol


From NC(N)CCl
- N.N=CCCl: activation energy 55.7 ± 0.3 kcal/mol; ΔE = +15.8 ± 0.3 kcal/mol  (loss of ammonia)
- C=C(N)N.Cl: activation energy 63.8 ± 0.4 kcal/mol; ΔE = +10.5 ± 0.3 kcal/mol  (loss of hydrogen chloride)
- NC([NH3+])[CH-]Cl: activation energy 67.6 ± 0.3 kcal/mol; ΔE = +59.1 ± 0.4 kcal/mol  ([1,3] hydrogen shift)
- CCl.N=CN: activation energy 74.1 ± 0.3 kcal/mol; ΔE = +11.8 ± 0.3 kcal/mol  (loss of chloromethane)
- N=C(N)CCl.[H][H]: activation energy 87.7 ± 0.4 kcal/mol; ΔE = +21.7 ± 0.3 kcal/mol  (loss of hydrogen)


From ClCC1C=CCO1
- C=C1C=CCO1.Cl: activation energy 62.6 ± 0.5 kcal/mol; ΔE = +9.7 ± 0.5 kcal/mol  (loss of hydrogen chloride)
- C=CCC(=O)CCl: activation energy 65.1 ± 2.1 kcal/mol; ΔE = -1.9 ± 0.5 kcal/mol
- O=CC/C=C/CCl: activation energy 66.5 ± 2.1 kcal/mol; ΔE = +0.2 ± 0.5 kcal/mol
- CCl.c1ccoc1: activation energy 68.7 ± 0.5 kcal/mol; ΔE = +4.7 ± 0.5 kcal/mol  (loss of chloromethane)
- OC/C=C\C=C\Cl: activation energy 69.0 ± 0.5 kcal/mol; ΔE = +9.6 ± 0.5 kcal/mol
- ClC1CC=CCO1: activation energy 71.3 ± 0.5 kcal/mol; ΔE = -5.1 ± 0.5 kcal/mol
- O=CC/C=C\CCl: activation energy 73.3 ± 2.1 kcal/mol; ΔE = +1.7 ± 0.5 kcal/mol


From CCC(CCl)ON=C=C=S
- CCC(=O)CCl.N#CC=S: activation energy 18.7 ± 0.7 kcal/mol; ΔE = -51.5 ± 0.7 kcal/mol
- CC/C=C/Cl.O=NC=C=S: activation energy 51.6 ± 0.7 kcal/mol; ΔE = +14.1 ± 0.7 kcal/mol
- C=C(CC)ON=C=C=S.Cl: activation energy 66.3 ± 0.7 kcal/mol; ΔE = +17.4 ± 0.7 kcal/mol  (loss of hydrogen chloride)


From OC1CCOCO1
- O=CCCOCO: activation energy 48.6 ± 0.3 kcal/mol; ΔE = +8.6 ± 0.3 kcal/mol
- C=O.O=CCCO: activation energy 50.1 ± 0.3 kcal/mol; ΔE = +23.8 ± 0.3 kcal/mol  (loss of formaldehyde)
- C1=COCOC1.O: activation energy 73.5 ± 0.3 kcal/mol; ΔE = +18.4 ± 0.3 kcal/mol  (loss of water)
- O/C=C/COCO: activation energy 76.6 ± 0.3 kcal/mol; ΔE = +17.1 ± 0.3 kcal/mol
- C=CC(O)OCO: activation energy 82.9 ± 0.3 kcal/mol; ΔE = +12.2 ± 0.3 kcal/mol